Computed reactions, easiest found (electronic energies, gas phase; products apart)

C=CC(CCC)OC=O

| product | barrier (eV) | reaction energy (eV) |
|---|---|---|
| C/C=C\CCC.O=C=O | 2.29 ± 0.02 | -0.80 ± 0.02 |
| C=C/C=C/CC.O=CO | 2.60 ± 0.02 | 0.49 ± 0.02 |
| C=C=CCCC.O=CO | 2.78 ± 0.02 | 1.15 ± 0.02 |
| CCC/C=C/COC=O | 2.81 ± 0.02 | 0.03 ± 0.02 |
| CCCC(=O)CCC=O | 3.16 ± 0.02 | -0.27 ± 0.02 |
| CCCC1=CCC(O)O1 | 3.36 ± 0.02 | -0.08 ± 0.02 |

N#C[C@@]1(F)C(=S)[C@H]1F

| product | barrier (eV) | reaction energy (eV) |
|---|---|---|
| N#CC1(F)S/C1=C\F | 0.63 ± 0.02 | -0.73 ± 0.02 |
| N#C/C(F)=C(/F)C=S | 2.05 ± 0.02 | -1.25 ± 0.02 |
| F.N#CC1=C(F)C1=S | 2.92 ± 0.03 | 0.27 ± 0.02 |

C=CC1=CC=C(N)C(F)C1=O

| product | barrier (eV) | reaction energy (eV) |
|---|---|---|
| C=CC(=C=O)/C=C\C(N)=C\F | 1.50 ± 0.03 | 1.33 ± 0.03 |
| C=CC1(F)C=CC(N)=CC1=O | 2.18 ± 0.03 | 0.06 ± 0.03 |
| C=CC1=CCC(=N)C(F)C1=O | 2.85 ± 0.03 | 0.15 ± 0.03 |
| C=C[C@@H]1C=CC(=N)[C@@H](F)C1=O | 3.29 ± 0.03 | 0.31 ± 0.03 |
| C=C=C1C=C[C@@H](N)[C@@H](F)C1=O | 3.99 ± 0.03 | 0.95 ± 0.03 |

CN1CC(N)=C1Cl

| product | barrier (eV) | reaction energy (eV) |
|---|---|---|
| C=C(N)/C(Cl)=N/C | 1.24 ± 0.02 | -1.16 ± 0.02 |
| C=[N+](C)[C-](Cl)C=N | 4.09 ± 0.02 | 0.45 ± 0.02 |

C=C(COC)N(C)S

| product | barrier (eV) | reaction energy (eV) |
|---|---|---|
| COC/C(C)=[N+](/C)[S-] | 2.18 ± 0.02 | -0.29 ± 0.02 |
| CC/C(C[O-])=[N+](/C)S | 3.47 ± 0.03 | 1.41 ± 0.02 |

C=NC1=N[C@@H]([C@H](C)CC)[SiH2]1

| product | barrier (eV) | reaction energy (eV) |
|---|---|---|
| C=NC(=[SiH2])/N=C/C(C)CC | 1.47 ± 0.03 | 0.89 ± 0.03 |
| CC[C@@H](C)[C@@H]1N2/C(=N/C)[Si@@H]12 | 2.71 ± 0.03 | 0.64 ± 0.03 |
| C=CCC.C=NC1N=C[SiH2]1 | 2.82 ± 0.03 | 1.42 ± 0.03 |
| CCC(C)C1=N/C(=N\C)[SiH2]1 | 3.29 ± 0.03 | -0.18 ± 0.03 |
| [C-]#[N+][C@H]([SiH2]N=C)[C@H](C)CC | 3.67 ± 0.03 | -0.58 ± 0.03 |